Computed barriers and reaction energies (gas phase, no zero-point energy; reactants and products apart)

CC(C=[CH2:4])=[CH2:3].FC[C:1]#[N:2] → CC1=C[CH2:4][N:2]=[C:1](CF)[CH2:3]1 ([4+2] cycloaddition): formed C1-C3, N2-C4; energy change -1.24 ± 0.03 eV, activation energy 1.15 ± 0.03 eV

C=CC(=[CH2:3])[CH3:4].FC[C:1]#[N:2] → C=CC([CH2:3][C:1](CF)=[NH:2])=[CH2:4] (addition): broken C4-H5; formed C1-C3, N2-H5; energy change -0.47 ± 0.03 eV, activation energy 1.35 ± 0.03 eV

C=C[C:4](C)=[CH2:3].F[CH2:2]C#[N:1] → C=C[C:4](C)([N:1]=C=[CH:2]F)[CH3:3] (addition): broken C2-H5; formed N1-C4, H5-C3; energy change +0.53 ± 0.03 eV, activation energy 1.91 ± 0.03 eV

C=C(C)[CH:3]=[CH2:4].F[CH2:2]C#[N:1] → C=C(C)[CH:3]([N:1]=C=[CH:2]F)[CH3:4] (addition): broken C2-H5; formed N1-C3, H5-C4; energy change +0.50 ± 0.03 eV, activation energy 1.92 ± 0.03 eV

C=C(C)[CH:3]=[CH2:4].F[CH2:2]C#[N:1] → C=C(C)[CH2:3][CH2:4][N:1]=C=[CH:2]F (addition): broken C2-H5; formed N1-C4, H5-C3; energy change +0.59 ± 0.03 eV, activation energy 2.14 ± 0.03 eV

C=C[C:4](C)=[CH2:3].F[CH2:1]C#[N:2] → C=C[CH:4](C)[CH2:3][N:2]=C=[CH:1]F (addition): broken C1-H5; formed N2-C3, H5-C4; energy change +0.67 ± 0.03 eV, activation energy 2.23 ± 0.03 eV


CN[C@@:1]1(C)C=C[C@:2]1(Br)C#N → CN/[C:1](C)=C/C=[C:2](\Br)C#N (ring opening): broken C1-C2; energy change -0.84 ± 0.03 eV, activation energy 0.90 ± 0.03 eV

C[C@:3]1([NH:2][CH3:1])C=[CH:4][C@]1(Br)C#N → C[C:3]1=C[CH2:4]C1(Br)C#N.[CH2:1]=[NH:2] (fragmentation): broken C1-H5, N2-C3; formed C4-H5; energy change +0.70 ± 0.03 eV, activation energy 2.26 ± 0.03 eV


CS(=O)(=O)[C:1]#[N:2].[N+](#[CH:3])[O-:4] → CS(=O)(=O)[c:1]1[n:2][cH:3]n[o:4]1 ([3+2] cycloaddition): formed C1-O4, N2-C3; energy change -2.43 ± 0.03 eV, activation energy 0.48 ± 0.03 eV

CS(=O)(=O)C#[N:1].[O-][N+]#[CH:2] → CS(=O)([O-])=C=[N:1][CH:2]=[N+]=O (addition): formed N1-C2; energy change +1.19 ± 0.09 eV, activation energy 1.36 ± 0.03 eV

C#[N+:2][O-:3].N#CS(=O)(=O)[CH3:1] → C#[N:2].N#CS(=O)(=O)[CH2:1][OH:3] (exchange): broken C1-H4, N2-O3; formed C1-O3, H4-O3; energy change -1.93 ± 0.03 eV, activation energy 2.95 ± 0.03 eV


C(#[N:1])[SH:2].CCO → C(=[NH:1])=[S:2].CCO (hydrogen shift, carried by another molecule): broken S2-H3; formed N1-H3; energy change -0.37 ± 0.02 eV, activation energy 0.60 ± 0.02 eV

CC[OH:3].S[C:1]#[N:2] → CC[O:3][C:1](S)=[NH:2] (addition): broken O3-H4; formed C1-O3, N2-H4; energy change -0.75 ± 0.02 eV, activation energy 2.15 ± 0.02 eV

CC[OH:3].N#[C:1][SH:2] → CC[O:3][C:1]#N.[SH2:2] (exchange): broken C1-S2, O3-H4; formed C1-O3, S2-H4; energy change +0.26 ± 0.02 eV, activation energy 2.63 ± 0.02 eV


Clc1ccc([C:1]#[N:2])cc1.[ClH:3] → Clc1ccc([C:1](=[NH:2])[Cl:3])cc1 (addition): broken Cl3-H4; formed C1-Cl3, N2-H4; energy change -0.22 ± 0.03 eV, activation energy 1.56 ± 0.03 eV

N#Cc1ccc(Cl)[cH:2][cH:1]1.[ClH:3] → N#CC1=CC=C(Cl)[CH2:2][CH:1]1[Cl:3] (addition): broken Cl3-H4; formed C1-Cl3, C2-H4; energy change +0.61 ± 0.03 eV, activation energy 2.32 ± 0.03 eV

N#Cc1ccc(Cl)[cH:2][cH:1]1.[ClH:3] → N#CC1=CC=C(Cl)[CH:2]([Cl:3])[CH2:1]1 (addition): broken Cl3-H4; formed C1-H4, C2-Cl3; energy change +0.62 ± 0.03 eV, activation energy 2.40 ± 0.03 eV

N#Cc1cc[c:1](Cl)[cH:2]c1.[ClH:3] → N#CC1=C[CH2:2][C:1](Cl)([Cl:3])C=C1 (addition): broken Cl3-H4; formed C1-Cl3, C2-H4; energy change +0.80 ± 0.03 eV, activation energy 2.41 ± 0.03 eV

N#C[c:1]1ccc(Cl)c[cH:2]1.[ClH:3] → N#C[C@@H:1]1C=CC(Cl)=C[C@H:2]1[Cl:3] (addition): broken Cl3-H4; formed C1-H4, C2-Cl3; energy change +0.87 ± 0.03 eV, activation energy 2.44 ± 0.03 eV

N#Cc1cc[c:1](Cl)[cH:2]c1.[ClH:3] → N#CC1=C[C@@H:2]([Cl:3])[C@H:1](Cl)C=C1 (addition): broken Cl3-H4; formed C1-H4, C2-Cl3; energy change +0.74 ± 0.03 eV, activation energy 2.63 ± 0.03 eV


O=C(F)/C(=C/[NH2:1])[NH:2][OH:3] → O=C(F)C(C=[NH:1])=[NH:2].[OH2:3] (loss of water): broken N1-H4, N2-O3; formed O3-H4; energy change -0.54 ± 0.03 eV, activation energy 1.08 ± 0.02 eV

N/[CH:1]=C(/C(=O)F)[NH:2][OH:3] → N[CH:1](C(C(=O)F)=[NH:2])[OH:3] ([1,3] shift of a group): broken N2-O3; formed C1-O3; energy change -1.16 ± 0.02 eV, activation energy 1.57 ± 0.02 eV

ON/C(=C\[NH2:1])C(F)=[O:2] → ON/C(C=[NH:1])=C(\F)[OH:2] ([1,5] hydrogen shift): broken N1-H3; formed O2-H3; energy change +1.29 ± 0.02 eV, activation energy 3.90 ± 0.02 eV